Calculated reactions, lowest barriers found (electronic energies, gas phase; reactants and products apart; ±0.6 kcal/mol)

reaction, reaction energy, barrier (kcal/mol)
O=C(F)CC(F)(F)F.S >> F.O=C(S)CC(F)(F)F  0.3  43.9
O=C(F)CC(F)(F)F.S >> OC(F)(S)CC(F)(F)F  -1.1  44.3
O=C(F)CC(F)(F)F.S >> CC(F)(F)F.O=C(F)S  -3.3  84.4